Calculated reactions (gas phase, electronic energies; relative to separate molecules; closed-shell steps only)

{"reactant": "CC(C)C1OCO1", "reactions_kj_mol": [{"product": "C=O.CC(C)C=O", "barrier": 161, "error": 1, "type": "retro-[2+2] cycloaddition"}]}
{"reactant": "PC1=CCC=C1.S=N[C@@H]1[C@H]2O[C@@H]12", "reactions_kj_mol": [{"product": "PC1=CCC[C@@H]1S/N=C1/[C@H]2O[C@@H]12", "barrier": 68, "error": 9, "type": "addition"}]}
{"reactant": "N=C1NOC=NC12CO2", "reactions_kj_mol": [{"product": "NC1=NOC=NC12CO2", "barrier": 179, "error": 3, "type": "[1,3] hydrogen shift"}, {"product": "N=C=N.O=C/N=C1\\CO1", "barrier": 190, "error": 3, "type": "retro-[4+2] cycloaddition"}, {"product": "N=C1NOC=[N+]=C1C[O-]", "barrier": 221, "error": 9, "type": "ring opening"}, {"product": "N=C1NOC=NCC1=O", "barrier": 283, "error": 9}]}
{"reactant": "C/C=C1\\[C]NN1C.S[C@@]12CO[C@@H]1C2", "reactions_kj_mol": [{"product": "C/C=C1\\[C@H](S[C@@]23CO[C@@H]2C3)NN1C", "barrier": 0, "error": 4, "type": "addition"}]}
{"reactant": "C=C1CC1C=C=NBr", "reactions_kj_mol": [{"product": "C=C(/C=C/C#N)CBr", "barrier": 67, "error": 9}]}
{"reactant": "C1N=C2CN=C2O1", "reactions_kj_mol": [{"product": "C=N[C]CN=C=O", "barrier": 78, "error": 2}, {"product": "C=NC1=C=NCO1", "barrier": 125, "error": 2, "type": "ring opening"}, {"product": "[C-]#[N+]COC1=NC1", "barrier": 287, "error": 2}, {"product": "C1=[NH+]C2=C([N-]C2)O1", "barrier": 302, "error": 2, "type": "[1,2] hydrogen shift"}, {"product": "C1=NC2=C(NC2)O1", "barrier": 377, "error": 2, "type": "[1,5] hydrogen shift"}]}
{"reactant": "C[C@@H]1C(=O)[SiH2][C@H]1N", "reactions_kj_mol": [{"product": "C/C=C(/O)[SiH2]C=N", "barrier": 142, "error": 2}, {"product": "C/C=C/N.O=C=[SiH2]", "barrier": 154, "error": 2, "type": "retro-[2+2] cycloaddition"}, {"product": "CC=C=O.NC=[SiH2]", "barrier": 191, "error": 2, "type": "retro-[2+2] cycloaddition"}, {"product": "CC1=C[SiH2]C1=O.N", "barrier": 205, "error": 2, "type": "loss of ammonia"}, {"product": "CC(C=N)C(=O)[SiH3]", "barrier": 230, "error": 2}, {"product": "C/C=C\\[SiH2]C(N)=O", "barrier": 281, "error": 2}]}
{"reactant": "CCSC1=CC(C)CN1", "reactions_kj_mol": [{"product": "C=C.CC1CNC(=S)C1", "barrier": 179, "error": 3, "type": "loss of ethylene"}, {"product": "CCSC1=NCC(C)=C1.[H][H]", "barrier": 270, "error": 3, "type": "loss of hydrogen"}, {"product": "[CH2-]/[NH+]=C(/C=C/C)SCC", "barrier": 300, "error": 9, "type": "ring opening"}, {"product": "CCSC(=N)C=C(C)C", "barrier": 300, "error": 9}, {"product": "C=C(C)CC(=N)SCC", "barrier": 305, "error": 3}, {"product": "C=C.CC1C=C(S)NC1", "barrier": 306, "error": 9, "type": "loss of ethylene"}, {"product": "C.CCSC1=NCC=C1", "barrier": 317, "error": 3, "type": "loss of methane"}]}